Isomers, calculated energies in eV (electronic energies, gas phase; best shapes found)

O=C(Cc1ccco1)OP(=O)(O)O  0.00
O=P(O)(O)O/C(O)=C\c1ccco1  0.90 ± 0.04
O=C1CC23C=CC(O2)P(O)(O)(O1)O3  3.34 ± 0.04

C[C@H]1CO[C@H](C)C1  0.00
C=COC(C)CC  0.62 ± 0.01
C=COCC(C)C  0.66 ± 0.01

CCSC#CC(=N)N=N  0.00
CCN1NNC1=C=C=S  0.81 ± 0.03
CCSC#CC1=NNN1  0.88 ± 0.03

[BH3-][O+](C)CC(N)=O  0.00
[BH3-][O+](C)CC(=N)O  0.53 ± 0.02
[BH3-][O+]1CC(N)(O)C1  1.02 ± 0.02
[BH3-][O+](C)/C=C(\N)O  1.07 ± 0.02
[BH3-]OCC(=[NH2+])OC  1.12 ± 0.02